Isomers, calculated energies in kcal/mol (gas phase, no zero-point energy; best shapes found; from a machine-learned potential, ±0.6 kcal/mol)

isomer,energy
C/C=C1/CC(C)(C)CCS1,0.0
C=CC(=S)CC(C)(C)CC,19.1
C=CC(C)(C)CC(=S)CC,21.6
C/C=C/CC(C)(C)CC=S,23.1

---

isomer,energy
CCC(N)C(=O)OC(C)=N,0.0
COC(=O)CC(N)C(C)=N,4.4
COC(C)(C=N)OC(C)=N,28.5
CO[C@@]1(OC(C)=N)C[C@H]1N,43.2

---

isomer,energy
O=CC1=CCC(F)C1,0.0
O=CC1=CCCC1F,1.7
C/C=C(C=O)\C=C\F,16.2
C=C(F)/C(C=O)=C\C,17.0
C=CC(=C=O)C(C)F,18.0
C=CC(=C=O)CCF,21.4
C=C[C@@]1(C=O)C[C@@H]1F,31.1
F[C@H]1C[C@@H]2OCC=C21,42.4

---

isomer,energy
C#C[Si](C)(N)OC,0.0
C#CO[Si](C)(C)N,6.6
C#C[Si](C)(C)ON,50.0